Isomers, calculated energies in kJ/mol (gas phase, electronic energies; best shapes found; from a machine-learned potential)

isomer,energy
CC(C=O)CO,0
C/C(=C\O)CO,37 ± 1
C=C(C)OCO,42 ± 1
C=C(CO)CO,56 ± 1
CC1(CO)CO1,78 ± 1
CC1(O)COC1,81 ± 1

---

isomer,energy
CCNC=O,0
CC(N)C=O,57 ± 2
C=CC(N)O,89 ± 2
C[C@@H]1N[C@H]1O,133 ± 2
C[CH-]/[NH+]=C\O,248 ± 2

---

isomer,energy
S=C1CCCCS1,0
CCC1CSC1=S,40 ± 2
C=CCCC(=S)S,80 ± 2
S=C1CCC1CS,105 ± 2
S[C@@]12CC[C@@H]1CS2,115 ± 2
SCC1CC=C1S,131 ± 2

---

isomer,energy
O=C(S)N1CONSC1,0
OC(=S)N1CONSC1,6 ± 3
OC1(S)N2CON1SC2,72 ± 3